Calculated reactions, lowest barriers found (gas phase, no zero-point energy; products apart; closed-shell steps only; ±0.6 kcal/mol)

Reactions of CC/C=C(/N)C(N)NN
* CC/C=C(/N)C=N.NN, ΔE = 14.5 kcal/mol   barrier 55.2 kcal/mol